Computed reactant, transition state and product (gas phase, no zero-point energy; ±3 kJ/mol)

CC1=C(C)C(O)SCO1 → C=S.CC(=O)/C(C)=C\O (retro-[4+2] cycloaddition)

Reactant (Å):
C -1.35 1.76 0.66
C -0.32 0.89 0.03
C -0.03 -0.38 0.37
C -0.82 -1.15 1.41
C 1.12 -1.16 -0.18
O 0.61 -2.18 -1.02
S 2.35 -0.13 -1.02
C 1.08 0.83 -1.85
O 0.32 1.60 -0.95
H -0.89 2.71 0.93
H -1.79 1.32 1.55
H -2.14 1.98 -0.06
H -0.95 -2.17 1.07
H -0.28 -1.18 2.36
H -1.80 -0.72 1.58
H 1.67 -1.61 0.66
H 1.35 -2.69 -1.35
H 0.43 0.14 -2.39
H 1.56 1.53 -2.54

Transition state (Å), 164 kJ/mol above it:
C -1.45 1.61 0.68
C -0.64 0.65 -0.16
C -0.28 -0.62 0.32
C -0.41 -0.98 1.78
C 0.43 -1.49 -0.51
O 0.15 -1.60 -1.82
S 2.39 -0.17 -0.58
C 1.64 0.82 -1.69
O -0.24 1.08 -1.29
H -1.11 2.62 0.48
H -1.37 1.39 1.74
H -2.50 1.54 0.39
H 0.07 -1.93 1.98
H 0.06 -0.23 2.42
H -1.45 -1.07 2.08
H 0.87 -2.37 -0.06
H 0.78 -2.20 -2.22
H 1.39 0.44 -2.66
H 1.79 1.88 -1.61

Product (Å), at 98 kJ/mol:
C -1.65 1.54 0.67
C -0.78 0.72 -0.24
C -0.42 -0.64 0.22
C -0.62 -1.01 1.67
C 0.10 -1.57 -0.60
O 0.31 -1.40 -1.92
S 3.27 -0.02 -0.42
C 2.48 0.91 -1.48
O -0.40 1.17 -1.31
H -1.87 2.49 0.19
H -1.15 1.72 1.62
H -2.58 1.02 0.89
H -0.29 -2.03 1.85
H -0.06 -0.35 2.33
H -1.67 -0.94 1.96
H 0.37 -2.54 -0.21
H 0.71 -2.20 -2.27
H 1.92 0.49 -2.31
H 2.46 1.99 -1.39

Bond lengths, start to saddle to product (Å; atoms in order): C5–S7 1.81, 2.37, 3.53; C8–O9 1.40, 1.94, 2.90


C/C(=C1/CN1)P(C)C#N → C/P=C(\C)C(=N)CC#N

Reactant (Å):
C 0.30 1.89 0.86
C 0.20 0.63 0.04
C -0.78 0.45 -0.84
C -1.46 -0.24 -1.90
N -1.93 1.07 -1.34
P 1.56 -0.55 0.26
C 1.12 -1.32 1.87
C 0.98 -1.87 -0.80
N 0.68 -2.74 -1.51
H -0.55 2.53 0.67
H 1.22 2.44 0.64
H 0.31 1.65 1.93
H -2.11 -1.07 -1.68
H -1.00 -0.25 -2.88
H -1.73 1.85 -1.95
H 0.08 -1.64 1.90
H 1.30 -0.58 2.65
H 1.78 -2.17 2.05

Transition state (Å), 165 kJ/mol above it:
C 0.20 2.00 0.96
C 0.14 0.78 0.10
C -0.80 0.58 -0.84
C -0.88 -0.63 -1.68
N -1.91 1.21 -1.31
P 1.42 -0.49 0.15
C 1.07 -1.38 1.72
C 0.54 -1.61 -1.02
N 0.57 -2.72 -1.46
H -0.63 2.66 0.73
H 1.13 2.55 0.81
H 0.14 1.74 2.02
H -1.74 -1.27 -1.51
H -0.64 -0.51 -2.73
H -1.68 1.84 -2.07
H 0.01 -1.61 1.84
H 1.40 -0.75 2.54
H 1.65 -2.30 1.73

Product (Å), at -93 kJ/mol:
C -0.36 1.32 1.14
C 0.02 0.33 0.08
C -0.85 0.30 -1.12
C -0.72 -0.84 -2.12
N -1.75 1.17 -1.39
P 1.34 -0.72 0.10
C 2.17 -0.38 1.71
C -1.19 -2.11 -1.56
N -1.57 -3.10 -1.12
H -1.40 1.20 1.42
H -0.22 2.34 0.79
H 0.25 1.20 2.04
H -1.32 -0.58 -2.98
H 0.32 -0.96 -2.44
H -1.78 1.90 -0.68
H 1.52 -0.65 2.54
H 2.46 0.66 1.81
H 3.07 -1.00 1.76

Changing bonds at start, saddle and product (Å; atoms numbered as listed): C4–N5 1.51, 2.15, 2.37; P6–C8 1.79, 1.84, 3.33; C4–C8 3.13, 1.85, 1.46